[R]C=C with methylamine (addition): computed barriers for 6 substituents R (gas phase, electronic energies; relative to separate molecules; lowest routes found; ±0.02 eV)

R = carbamoyl: C=CC(N)=O.CN → CNCCC(N)=O

| R | barrier (eV) | reaction energy (eV) |
|---|---|---|
| carbamoyl | 1.83 | -0.87 |
| trimethylsilyl | 1.90 | -0.83 |
| 4-chlorophenyl | 1.95 | -0.76 |
| isopropenyl | 2.02 | -0.64 |
| cyanomethyl | 2.05 | -0.88 |
| isopropyl | 2.26 | -0.78 |